Computed reactions, easiest found (gas phase, electronic energies; products apart; from a machine-learned potential)

From SNNC#CCl

| product | barrier (kcal/mol) | reaction energy (kcal/mol) | kind |
|---|---|---|---|
| ClC1[C]NNS1 | 22.2 ± 0.4 | -18.2 ± 0.4 |  |
| N=S.NC#CCl | 42.8 ± 0.4 | +9.9 ± 2.0 |  |

---

From C=C(C)N1SSN1C

| product | barrier (kcal/mol) | reaction energy (kcal/mol) | kind |
|---|---|---|---|
| C=C(C)N([S-])[N+](C)=S | 18.7 ± 2.1 | -9.2 ± 0.6 | ring opening |
| C=C(C)/[N+](=N/C)S[S-] | 21.0 ± 2.1 | -17.4 ± 0.6 | ring opening |
| C/N=S1/CC(C)=NS1 | 22.5 ± 0.6 | -32.3 ± 0.6 | [2,3] sigmatropic shift |

---

From C=C1C(=C(\C)F)/C1=C/S

| product | barrier (kcal/mol) | reaction energy (kcal/mol) | kind |
|---|---|---|---|
| CC1=C(C=S)C/1=C(/C)F | 32.0 ± 0.6 | +0.6 ± 0.6 | [1,5] hydrogen shift |

---

From F[C@H]1C=C2CC[C@H]2N1

| product | barrier (kcal/mol) | reaction energy (kcal/mol) | kind |
|---|---|---|---|
| C1=NC2CCC2=C1.F | 35.0 ± 0.6 | +8.3 ± 0.6 | loss of hydrogen fluoride |
| C1=CNC2CCC=12.F | 46.7 ± 0.6 | +54.7 ± 0.6 | loss of hydrogen fluoride |
| C1=CC2=CCC2N1.F | 48.3 ± 0.6 | +20.1 ± 0.6 | loss of hydrogen fluoride |
| N=C(F)CC1=CCC1 | 66.7 ± 2.1 | -5.7 ± 0.6 |  |
| C=C.FC1C=C=CN1 | 68.1 ± 0.6 | +67.6 ± 0.6 | retro-[2+2] cycloaddition |
| FC1CC2(C=N1)CC2 | 82.6 ± 0.6 | -13.4 ± 0.6 |  |
| CCC1=CC(F)N=C1 | 85.5 ± 0.6 | -19.4 ± 0.6 |  |